Calculated reaction energies (electronic energies, gas phase; products apart; ±0.8 kcal/mol)

**CO[C@]1(Cl)C[C@]1(C)C(=O)P**

| product | reaction energy (kcal/mol) |
|---|---|
| CO[C@]1(Cl)C[C@]1(C)C(O)=P | 7.0 |
| COC1=CC1(C)C(=O)P.Cl | 37.8 |
| CO[C@]1(Cl)C[C@]1(C)[C@@H]1OP1 | 7.8 |
| CO/C(P)=C(/C)CC(=O)Cl | -14.8 |

**C/C(S)=C/C1COC/C1=C\Cl**

| product | reaction energy (kcal/mol) |
|---|---|
| CC1=C[C@H]2COC[C@@]2(CCl)S1 | -21.4 |
| C/C(S)=C/C1=C(CCl)COC1 | -3.7 |
| CC(=S)[C@H]1[C@@H](Cl)[C@@H]2COC[C@@H]21 | -1.1 |
| CC1=C[C@H]2COC[C@]2(CCl)S1 | -6.3 |
| CC(=S)CC1COC/C1=C\Cl | -1.6 |
| COCC(=C\Cl)/C=C/C(C)=S | 11.0 |